Calculated reaction energies (gas phase, electronic energies; products apart)

C[BH2-][SH+]CC#CC
  CBSCC#CC.[H][H]   energy change -6.2 ± 0.5 kcal/mol
  C[BH2-][S+]1C/C1=C\C   energy change -6.4 ± 0.5 kcal/mol
  C=C=C=C.C[BH2-][SH2+]   energy change +35.9 ± 0.5 kcal/mol

* * *

C[C@@H]1N=C(F)[C@H]1C
  C/C=C(F)/N=C/C   energy change -3.1 ± 0.5 kcal/mol
  C=CC(C)C(=N)F   energy change -7.7 ± 0.5 kcal/mol

* * *

FC1=C=NCC=N1
  C=C/N=C(/F)C#N   energy change -52.1 ± 2.1 kcal/mol
  FC1=NCC=N[C]1   energy change -5.1 ± 2.1 kcal/mol
  C#N.C=NC#CF   energy change +15.6 ± 2.1 kcal/mol